Loss of acetylene, calculated barrier and reaction energy (gas phase, electronic energies; products apart, ions in contact; closed-shell steps only)

(barrier, reaction energy; eV)
C=CSC#CC(=C)N | C#C.C=C(N)C=C=S | 2.39 ± 0.02 | 1.05 ± 0.02
C=COC1=CNC1(O)C=C | C#C.C=CC1(O)NCC1=O | 2.59 ± 0.03 | 0.71 ± 0.03
C=CCC1=COCO1 | C#C.C=C1COCO1 | 3.09 ± 0.01 | 1.60 ± 0.01
C=C/C(CC(F)(F)F)=[O+]\C(C)(C)C | C#C.CC(C)(C)/[O+]=C/CC(F)(F)F | 3.31 ± 0.04 | 1.82 ± 0.04
C#C/C(N[SiH2]O)=C(\C)SC | C#C.CSC(C)=C=N[SiH2]O | 4.16 ± 0.03 | 1.55 ± 0.03
C#CCCC(C(=O)O)C(C)(C)C | C#C.C=CC(C(=O)O)C(C)(C)C | 4.95 ± 0.02 | 1.28 ± 0.02